Substituent effects on [R]C(C)=N[OH2+] (loss of water), computed (electronic energies, gas phase; products in contact; lowest routes found)

R = ethyl: CC/C(C)=N\[OH2+] → CCC#[N+]C.O

R,barrier / eV,reaction energy / eV
isopropyl,0.17 ± 0.02,-2.25 ± 0.02
cyclobutyl,0.21 ± 0.02,-2.25 ± 0.02
ethyl,0.23 ± 0.02,-2.22 ± 0.02
cyclopropyl,0.28 ± 0.02,-2.11 ± 0.02
methyl,0.30 ± 0.02,-2.20 ± 0.02
methylthio,0.47 ± 0.02,-1.95 ± 0.02
allyl,0.49 ± 0.02,-1.97 ± 0.02
mercapto,0.51 ± 0.02,-1.90 ± 0.02
carboxymethyl,0.69 ± 0.02,-1.86 ± 0.02
trifluoromethyl,0.72 ± 0.02,-1.58 ± 0.02
fluoromethyl,0.72 ± 0.02,-1.75 ± 0.02
chloro,0.80 ± 0.02,-1.65 ± 0.02
H,0.98 ± 0.01,-1.69 ± 0.01